Calculated barriers for different R in [R]C1=CC(=O)NC1=O with dimethylborane (addition) (gas phase, electronic energies; relative to separate molecules; lowest routes found; from a machine-learned potential, ±0.04 eV)

R = hydroxy: CBC.O=C1C=C(O)C(=O)N1 → CB(C)[C@H]1C(=O)NC(=O)[C@@H]1O

R,barrier relative to R = H / eV,reaction energy / eV
H,0.00,-1.63
hydroxy,0.01,-1.21
2-hydroxyethyl,0.05,-1.53
methylsulfinyl,0.08,-1.73
methoxy,0.10,-1.28
(R = H: 0.21 eV)